Easiest reactions found, calculated (electronic energies, gas phase; products apart; closed-shell steps only; machine-learned potential)

From COC/C=C/C=N/c1ccc(Cl)cc1
  COC/C=C/C1NC2=C1C=C(Cl)C=C2   barrier 508 ± 4 kJ/mol, ΔE 92 ± 4 kJ/mol

* * *

From C/C([SiH3])=C1/CCNO1
  CC([SiH3])=C=CCNO   barrier 374 ± 2 kJ/mol, ΔE 100 ± 2 kJ/mol

* * *

From CC1=C=C(N)N(C)CC1C
  CC1=CC(=N)N(C)CC1C   barrier 92 ± 3 kJ/mol, ΔE -186 ± 3 kJ/mol
  CC1=C=C([NH-])[NH+](C)CC1C   barrier 205 ± 3 kJ/mol, ΔE 110 ± 3 kJ/mol
  C=CC.CC#C/C(N)=N/C   barrier 213 ± 3 kJ/mol, ΔE 59 ± 3 kJ/mol
  C[C@H]1CN2C[C@]1(C)C=C2N   barrier 373 ± 3 kJ/mol, ΔE -128 ± 3 kJ/mol

* * *

From CC[C@H]1[C@H](C)[C@@H]1OCSC
  CC/C=C(\C)COCSC   barrier 311 ± 3 kJ/mol, ΔE -18 ± 3 kJ/mol
  CCC(=COCSC)CC   barrier 344 ± 9 kJ/mol, ΔE -24 ± 3 kJ/mol